Easiest reactions found, calculated (electronic energies, gas phase; relative to separate molecules; machine-learned potential, ±2 kJ/mol)

reaction, reaction energy, barrier (kJ/mol)
C/C=C/O.C=P>>CPC(C)C=O  -163  27
C/C=C/O.C=P>>CC(C=O)CP  -137  68
C/C=C/O.C=P>>C=CC(O)PC  -99  80
C/C=C/O.C=P>>C=CC(O)CP  -91  99
C/C=C/O.C=P>>C/C=C/OPC  -143  123
C/C=C/O.C=P>>C[C@@H]1PC[C@H]1O  -131  172
C=P.O/C=C/O>>CPC(O)C=O  -175  35
C=P.O/C=C/O>>O=CC(O)CP  -158  62
C=P.O/C=C/O>>CPO/C=C/O  -148  112
C=P.O/C=C/O>>C=PC(O)CO  -113  135
C=P.O/C=C/O>>O/C=C/OCP  -56  162
C=P.CC(=O)C/C=C\O>>CPC(C=O)CC(C)=O  -155  47
C=P.CC(=O)C/C=C\O>>CPC(O)/C=C/C(C)=O  -96  96
C=P.CC(=O)C/C=C\O>>C=C(C/C=C\O)OPC  -79  123
C=P.CC(=O)C/C=C\O>>CPO/C=C\CC(C)=O  -131  137
C=P.CC#C/C=C/O>>CC1=C=CC(O)CP1  -98  44
C=P.CC#C/C=C/O>>CC1=C=CC(O)PC1  -89  66
C=P.O/C=C/C1CCC1>>CPC(C=O)C1CCC1  -160  33
C=P.O/C=C/C1CCC1>>O=CC(CP)C1CCC1  -136  67
C=P.O/C=C/C1CCC1>>CPC(O)C=C1CCC1  -101  84
C=P.O/C=C/C1CCC1>>OC(C=C1CCC1)CP  -94  99
C=P.O/C=C/C1CCC1>>OC1/C=C/CCCCP1  -152  189
C=P.CC(C)/C=C/O>>CPC(C=O)C(C)C  -156  44
C=P.CC(C)/C=C/O>>CC(C)C(C=O)CP  -134  75
C=P.CC(C)/C=C/O>>CPC(O)C=C(C)C  -112  76
C=P.CC(C)/C=C/O>>CPO/C=C/C(C)C  -145  121